Calculated reaction energies (gas phase, no zero-point energy; products apart, ions in contact; closed-shell steps only)

CC[CH:1]1[C:2](=O)[O:3][C:4]#[N+:5][CH-:6]1 → CC[CH:1]=[C:2]=O.[N:5]#[CH:6].[O+:3]#[C-:4] (fragmentation): broken C1–C6, C2–O3, C4–N5; energy change -92 ± 3 kJ/mol

CCC1C(=O)OC#[N+:1][CH-:2]1 → CCC1C(=O)O[C][NH:1][C:2]1 ([1,2] hydrogen shift): broken C2–H3; formed N1–H3; energy change 105 ± 3 kJ/mol

[O-][CH2:1][CH:2](B(O)O)[Br:3] → O=[CH:1][CH2:2]B(O)O.[Br-:3] (loss of bromide): broken C1–H4, C2–Br3; formed C2–H4; energy change -256 ± 2 kJ/mol

OC/N=[CH:1]\[F:2] → OC[N+]#[C-:1].[FH:2] (loss of hydrogen fluoride): broken C1–F2, C1–H3; formed F2–H3; energy change 75 ± 2 kJ/mol

F/C=[N:3]\[CH2:2][OH:1] → FC=[NH:3].[O:1]=[CH2:2] (loss of formaldehyde): broken O1–H4, C2–N3; formed N3–H4; energy change 64 ± 2 kJ/mol

C/C([CH2:3][CH2:2][CH3:1])=[C:4](\C)[SiH3] → CC(=[CH2:3])[CH:4](C)[SiH3].[CH2:1]=[CH2:2] (loss of ethylene): broken C1–H5, C2–C3; formed C4–H5; energy change 109 ± 2 kJ/mol

CCC/[C:1](C)=[C:2](/C)[SiH3:3] → CCC[C@:1]1(C)[C@@H:2](C)[SiH2:3]1 (rearrangement): broken Si3–H4; formed C1–Si3, C2–H4; energy change 51 ± 2 kJ/mol

C/C(C[CH2:1]C)=C(\C)[SiH3:2] → CC1=C(C)[SiH2:2][CH:1](C)C1.[H:3][H:4] (loss of hydrogen): broken C1–H3, Si2–H4; formed C1–Si2, H3–H4; energy change 41 ± 2 kJ/mol

C/C(CC[CH3:1])=[C:2](\C)[SiH3:3] → C/C(CC[CH2:1][SiH3:3])=[CH:2]\C (rearrangement): broken C1–H4, C2–Si3; formed C1–Si3, C2–H4; energy change -1 ± 2 kJ/mol

CC1=C[N:1](SN)[N:2]=[C:3](C)[O:4]1 → CC(/C=[N:1]/SN)=[O:4].C[C:3]#[N:2] (retro-[4+2] cycloaddition): broken N1–N2, C3–O4; energy change -59 ± 3 kJ/mol

CC1=C[N:1]([S:2]N)N=C(C)O1 → Cc1c[n:1]nc(C)[o+]1.N[S-:2] (dissociation): broken N1–S2; energy change 107 ± 9 kJ/mol

CC1=N[N:2]([S:3][NH2:4])C=[C:1](C)O1 → CC1=N[N:2]=C[CH:1](C)O1.[S:3]=[NH:4] (fragmentation): broken N2–S3, N4–H5; formed C1–H5; energy change 144 ± 9 kJ/mol

CC1=CN(SN)[N:1]=C([CH3:2])O1 → CC1=CN(SN)[NH:1]C(=[CH2:2])O1 ([1,3] hydrogen shift): broken C2–H3; formed N1–H3; energy change 63 ± 3 kJ/mol

C[Si](C)(C[NH2:3])[S:2][CH3:1] → C[Si](C)(C[NH2+:3][CH3:1])[S-:2] ([1,4] shift of a group): broken C1–S2; formed C1–N3; energy change 31 ± 2 kJ/mol

C[Si:3](C)(CN)[S:2][CH3:1] → C[SiH:3](C)CN.[CH2:1]=[S:2] (fragmentation): broken C1–H4, S2–Si3; formed Si3–H4; energy change 219 ± 2 kJ/mol

CS[Si:1](C)([CH3:2])[CH2:3][NH2:4] → CS[Si:1](C)([CH2:3][CH3:2])[NH2:4] (rearrangement): broken Si1–C2, C3–N4; formed Si1–N4, C2–C3; energy change -97 ± 2 kJ/mol

CS[Si:1](C)(C[NH2:3])[CH3:2] → CS[Si:1]1(C)C[NH:3]1.[CH4:2] (loss of methane): broken Si1–C2, N3–H4; formed Si1–N3, C2–H4; energy change 114 ± 2 kJ/mol

CS[Si:1](C)([CH3:2])[CH2:3][NH2:4] → CS[Si:1](C)([CH2-:2])[NH2+:4][CH3:3] (rearrangement): broken Si1–C3, C2–H5; formed Si1–N4, C3–H5; energy change 149 ± 2 kJ/mol

CS[Si:1](C)([CH3:2])[CH2:3]N → CS/[Si:1](C)=[CH:3]\N.[CH4:2] (loss of methane): broken Si1–C2, C3–H4; formed C2–H4; energy change 200 ± 2 kJ/mol